[1,3] hydrogen shift, calculated barrier and reaction energy (gas phase, electronic energies; closed-shell steps only; ±0.6 kcal/mol)

barrier, reaction energy in kcal/mol
NCNC(CN)=C([SiH3])[SiH3]>>NCC([N-]C[NH3+])=C([SiH3])[SiH3]  49  30
CC(N=O)C(N)=O>>CC(N=O)C(=N)O  49  13
C#CCCC(N=O)S(C)=O>>C#CCCC(N=O)[S+]([CH2-])O  52  29
NBCC=O>>NB/C=C\O  59  5
O=NC(Br)CC1CC1>>O/N=C(/Br)CC1CC1  64  -15
CC1=C[SiH2]C(N)(N)CC1=O>>CC1=C[SiH2]C(N)(N)C=C1O  68  13